Retro-[4+2] cycloaddition, calculated (electronic energies, gas phase; products apart; closed-shell steps only; machine-learned potential, ±0.6 kcal/mol)

(barrier, reaction energy; kcal/mol)
NC1=C2CC1CCO2 | C=C.NC1=CCC1=O | 15 | -31
O=CC1=C=NCCC1 | C=C.C=C(C#N)C=O | 23 | -6
CC1(Cl)COON=C1Cl | C/C(Cl)=C(/Cl)N=O.C=O | 27 | -4
CSC1CN=C=NN1 | C=CSC.N#CN=N | 36 | -4
COC1=COC(=O)OC1 | C=C(C=O)OC.O=C=O | 37 | -15
CC1=NSC=C=C1F | CC#N.FC#CC=S | 49 | 23
O=CC1=C=NCCC1 | C=C.C=NC#CC=O | 53 | 37
C#CC1=C=C(F)COC1=N | C#CC(=C=N)C#CF.C=O | 59 | 39
ClCC1=NCSCC1Cl | C=N/C(=C\Cl)CCl.C=S | 62 | 50
C=C1C[C@@H](C)N=C2C[C@H]12 | C/C=N\C1=CC1.C=C=C | 82 | 60